Lowest calculated barriers found (gas phase, no zero-point energy; products apart; ±0.6 kcal/mol)

reaction, reaction energy, barrier (kcal/mol)
C[C@@H]1C=N[C@@H](N(C)C)C1>>C=NC.CC1CC=NC1,17.8,46.2
C[C@@H]1C=N[C@@H](N(C)C)C1>>CC1=CN=CC1.CNC,18.4,48.9
C#CC1=CNC1C>>C#C/C(C=N)=C\C,-18.4,27.4
C#CC1=CNC1C>>C#C/C(C=N)=C/C,-15.8,33.2
C#CC1=CNC1C>>C#CC(C=C)C=N,-6.8,79.3
C/C(=C/O)C(O)CNO>>C[C@@H](C=O)[C@H](O)CNO,-8.1,37.0
C/C(=C/O)C(O)CNO>>C/C(=C/O)C(O)C=N.O,-26.0,58.8
C/C(=C/O)C(O)CNO>>C/C(C=O)=C/O.CNO,5.3,82.3
CC/N=N/C(C)=C1/CN1>>CCN/N=C(/C)C1=NC1,-7.8,17.5
CC/N=N/C(C)=C1/CN1>>CC/N=N/C(C)=C=NC,-12.6,52.7